Isomers by computed energy, kJ/mol (gas phase, electronic energies; best shapes found)

CC1(C)NC(=S)OC1=O < CC1(C)SC(=N)OC1=O < C=C(C)C(=O)OC(N)=S < CC(=C=O)CNC(=O)S < C=C(C)C(=O)OC(=N)S
0, 28 ± 3, 68 ± 3, 105 ± 3, 115 ± 3

---

C=C[SiH](CC)c1n[nH]c(C)n1 < C=C[SiH](CC)c1nnc(C)[nH]1 < C=C[SiH](CC)c1nncn1C < C=C[Si@H](CC)C1=N[C@H](C)N=N1 < CC[Si@@H]1C2=NN3C[C@@H]1N2[C@@H]3C
0, 12 ± 3, 49 ± 3, 124 ± 3, 278 ± 3

---

O=C1C=CCCO1 < O=C/C=C\CC=O < O=C=CC1CCO1 < O=C=C=CCCO
0, 93 ± 1, 174 ± 1, 197 ± 1

---

N#CCC(Cl)(CO)C(=N)F < N/C(F)=N/[C@@]12C[C@]1(Cl)CO2 < N[C@]1(F)N=C2C[C@]1(Cl)CO2
0, 166 ± 3, 270 ± 3

---

CC(=O)[C@@H]1CC[C@H](C)CC1 < CC(O)=C1CCC(C)CC1 < C=CC(C)CC/C=C(/C)O
0, 44 ± 2, 135 ± 2

---

C[C@]12C[C@H]1C2=O < C=C1C=C1OC < COC1=CC=C1 < COC1=C2CC21
0, 139 ± 1, 166 ± 1, 213 ± 1